Calculated start, saddle point and product (electronic energies, gas phase; machine-learned potential, ±0.6 kcal/mol)

O=C1C=CCSC1 → C=CC=C=O.C=S (retro-[4+2] cycloaddition)

Start (Å)
O 1.11 1.90 -1.56
C 0.57 1.03 -0.90
C 0.44 1.15 0.57
C -0.03 0.18 1.36
C -0.43 -1.19 0.91
S 0.32 -1.69 -0.65
C -0.05 -0.18 -1.56
H 0.74 2.11 0.98
H -0.15 0.39 2.42
H -1.52 -1.26 0.85
H -0.11 -1.92 1.65
H 0.36 -0.28 -2.56
H -1.13 -0.04 -1.63

Saddle point (Å), 58.4 kcal/mol above the start
O -0.93 1.88 -1.39
C -0.26 1.40 -0.58
C 0.35 1.21 0.63
C 0.11 0.08 1.42
C -0.82 -0.89 1.08
S 0.44 -1.82 -0.59
C 0.56 -0.56 -1.66
H 1.20 1.86 0.80
H 0.80 -0.11 2.23
H -1.65 -0.65 0.43
H -0.97 -1.74 1.73
H 1.53 -0.12 -1.86
H -0.24 -0.34 -2.36

Product (Å), 48.4 kcal/mol from the start
O -1.26 1.74 -1.32
C -0.57 1.53 -0.42
C 0.20 1.27 0.62
C -0.04 0.15 1.53
C -1.01 -0.76 1.41
S 0.62 -2.09 -1.19
C 1.02 -0.77 -2.01
H 1.03 1.95 0.77
H 0.65 0.09 2.35
H -1.73 -0.74 0.60
H -1.10 -1.56 2.14
H 2.02 -0.36 -1.99
H 0.29 -0.23 -2.62

Bond lengths, start to saddle to product (Å; atoms in order): C2–C7 1.51, 2.38, 3.21; C5–S6 1.80, 2.29, 3.35


COC[NH2+]/C=C/N(C)C → COCC(N)C=[N+](C)C ([1,2] shift of a group)

Start (Å)
C 0.12 -1.08 -0.34
C 0.76 0.09 -0.61
N 1.87 0.53 -0.02
C 2.36 1.88 -0.23
C 2.47 -0.26 1.04
N -1.06 -1.43 -1.12
H 0.38 -1.80 0.41
H 0.36 0.74 -1.38
H 1.82 2.33 -1.06
H 2.21 2.49 0.66
H 3.42 1.86 -0.47
H 3.44 0.17 1.29
H 1.85 -0.26 1.94
H 2.62 -1.28 0.71
H -1.02 -2.40 -1.42
H -1.08 -0.86 -1.98
C -2.40 -1.18 -0.43
O -2.58 0.17 -0.35
C -2.50 0.73 0.97
H -2.34 -1.68 0.54
H -3.16 -1.63 -1.07
H -1.52 0.54 1.41
H -3.28 0.32 1.60
H -2.65 1.80 0.85

Saddle point (Å), 41.0 kcal/mol above the start
C 0.02 -1.27 -0.88
C 0.69 -0.10 -0.90
N 1.78 0.23 -0.13
C 1.99 1.64 0.16
C 2.19 -0.70 0.89
N -1.06 -1.58 -1.78
H 0.30 -2.08 -0.22
H 0.41 0.66 -1.62
H 1.74 2.23 -0.71
H 1.39 1.98 1.02
H 3.04 1.80 0.40
H 3.12 -0.34 1.34
H 1.44 -0.81 1.68
H 2.38 -1.68 0.45
H -0.90 -2.47 -2.24
H -1.15 -0.88 -2.50
C -2.34 -0.85 0.45
O -2.70 0.32 0.22
C -2.05 1.42 0.94
H -1.59 -1.06 1.20
H -2.85 -1.63 -0.10
H -0.99 1.19 1.01
H -2.52 1.49 1.92
H -2.24 2.30 0.35

Product (Å), -11.9 kcal/mol from the start
C -0.54 -0.88 0.16
C 0.56 0.07 -0.22
N 1.83 -0.12 -0.13
C 2.78 0.87 -0.67
C 2.47 -1.29 0.47
N -1.07 -1.43 -1.07
H -0.20 -1.68 0.81
H 0.24 0.99 -0.70
H 2.23 1.70 -1.10
H 3.42 1.21 0.13
H 3.38 0.38 -1.44
H 3.19 -0.95 1.20
H 1.74 -1.93 0.95
H 2.98 -1.84 -0.31
H -0.39 -1.92 -1.64
H -1.56 -0.74 -1.62
C -1.64 -0.11 0.87
O -2.02 0.94 0.02
C -3.17 1.63 0.51
H -1.29 0.27 1.84
H -2.47 -0.80 1.04
H -2.97 2.06 1.49
H -4.02 0.95 0.57
H -3.39 2.42 -0.20

Bond lengths, start to saddle to product (Å; atoms in order): N6–C17 1.53, 2.67, 2.42; C1–C17 2.53, 2.73, 1.52


CCC(C)=C=C=NC → C=C.CC#C/C=N/C (loss of ethylene)

Start (Å)
C 1.01 0.24 -1.93
C 1.05 -1.12 -1.23
C 0.34 -1.21 0.10
C 0.39 -2.57 0.75
C -0.29 -0.20 0.67
C -0.91 0.73 1.27
N -1.53 1.59 1.91
C -1.65 2.94 1.38
H 0.47 0.97 -1.32
H 0.51 0.18 -2.89
H 2.01 0.63 -2.10
H 2.08 -1.43 -1.05
H 0.63 -1.89 -1.87
H 1.43 -2.86 0.91
H -0.06 -3.32 0.10
H -0.13 -2.57 1.70
H -1.15 3.06 0.41
H -2.71 3.18 1.27
H -1.23 3.64 2.10

Saddle point (Å), 51.0 kcal/mol above the start
C 0.77 0.32 -1.52
C 0.93 -1.00 -1.09
C 0.15 -1.46 0.58
C 0.46 -2.89 0.80
C -0.47 -0.51 1.17
C -0.68 0.82 0.80
N -1.27 1.81 1.32
C -1.26 3.06 0.59
H -0.12 0.91 -0.25
H 0.00 0.56 -2.24
H 1.55 1.04 -1.38
H 1.93 -1.29 -0.79
H 0.40 -1.76 -1.64
H 1.54 -3.05 0.81
H 0.06 -3.50 -0.00
H 0.05 -3.23 1.75
H -0.71 3.00 -0.35
H -2.28 3.36 0.39
H -0.81 3.82 1.22

Product (Å), 17.1 kcal/mol from the start
C 1.39 0.70 -2.87
C 1.29 -0.38 -2.09
C -0.12 -1.84 1.28
C 0.17 -3.24 1.53
C -0.38 -0.67 1.09
C -0.63 0.70 0.78
N -1.30 1.46 1.56
C -1.48 2.83 1.11
H -0.21 1.06 -0.17
H 0.66 0.91 -3.63
H 2.22 1.39 -2.77
H 2.03 -0.59 -1.32
H 0.47 -1.07 -2.18
H 1.25 -3.41 1.55
H -0.25 -3.87 0.75
H -0.24 -3.56 2.49
H -1.00 3.03 0.15
H -2.54 3.04 1.04
H -1.06 3.50 1.86

Bond lengths, start to saddle to product (Å; atoms in order): C1–H9 1.09, 1.66, 3.17; C2–C3 1.51, 1.90, 3.93; C6–H9 2.95, 1.19, 1.09